[R]C=CC=C with ammonia (addition): calculated barriers against R (gas phase, electronic energies; relative to separate molecules; closed-shell steps only; lowest routes found; from a machine-learned potential, ±0.5 kcal/mol)

R = cyano: C=C/C=C/C#N.N → CC(N)/C=C/C#N

barrier, kcal/mol
C=CC=C.N → C=CC(C)N: 60
C=C/C=C/Cl.N → CC(N)/C=C/Cl: 60
C=C/C=C/COC.N → COC/C=C/C(C)N: 60
C=C/C=C/C(C)C.N → CC(C)/C=C/C(C)N: 60
C=C/C=C/C#N.N → CC(N)/C=C/C#N: 61